Easiest reactions found, calculated (gas phase, no zero-point energy; reactants and products apart; closed-shell steps only)

From C=CC1(C(C)C)CC(=N)NS1
→ C=CC1(C(C)C)CC(N)=NS1: Ea = 46 ± 1 kcal/mol, ΔE -8 ± 1 kcal/mol
→ C=CC1(C(C)C)C=C(N)NS1: Ea = 67 ± 1 kcal/mol, ΔE 6 ± 1 kcal/mol
→ C=CC(CC#N)(SN)C(C)C: Ea = 68 ± 1 kcal/mol, ΔE 2 ± 1 kcal/mol
→ C=C.CC(C)c1cc(=N)[nH]s1: Ea = 74 ± 2 kcal/mol, ΔE 16 ± 1 kcal/mol
→ C=CC(C=C=N)(SN)C(C)C: Ea = 83 ± 1 kcal/mol, ΔE 29 ± 1 kcal/mol
→ CC(C)[C@]12CC(=N)N(S1)[C@@H]2C: Ea = 83 ± 1 kcal/mol, ΔE 15 ± 1 kcal/mol
From B[C@]1(C)OCO[C@@H]1C
→ C[BH2-]C1=[O+]COC1C: Ea = 13 ± 1 kcal/mol, ΔE 11 ± 1 kcal/mol
→ BOCO/C(C)=C/C: Ea = 25 ± 1 kcal/mol, ΔE -28 ± 1 kcal/mol
From BrC1CCN=N1.N=C(N)C(N)=O
→ N=C(N)C(N)(O)N1CCC(Br)=N1: Ea = 51 ± 1 kcal/mol, ΔE 1 ± 1 kcal/mol
From BC(O)/C(C)=C(/C)Cl
→ BC(O)C(C)=C=C.Cl: Ea = 66 ± 1 kcal/mol, ΔE 32 ± 1 kcal/mol
→ B[C@H]1O[C@]1(C)[C@@H](C)Cl: Ea = 74 ± 1 kcal/mol, ΔE 5 ± 1 kcal/mol
From CC[C@H](SC)[C@H](C)SCCN
→ C/C=C/C(C)SCCN.CS: Ea = 76 ± 2 kcal/mol, ΔE 22 ± 1 kcal/mol
→ CC[C@H](SC)[C@@](C)(S)CCN: Ea = 111 ± 2 kcal/mol, ΔE 0 ± 1 kcal/mol
From C=N[C@](C#N)(CC)[C@@H](C)O
→ C=[NH+][C-](C#N)CC.CC=O: Ea = 43 ± 1 kcal/mol, ΔE 37 ± 1 kcal/mol
→ CC/C(C#N)=N/C.CC=O: Ea = 50 ± 1 kcal/mol, ΔE 14 ± 1 kcal/mol
→ C=NC(=C=N)CC.CC=O: Ea = 52 ± 1 kcal/mol, ΔE 43 ± 1 kcal/mol
→ C/N=C(\C#N)C(C)O.C=C: Ea = 55 ± 1 kcal/mol, ΔE 26 ± 1 kcal/mol
→ C=CO.C=NC(=C=N)CC: Ea = 65 ± 1 kcal/mol, ΔE 52 ± 1 kcal/mol
→ C=C.C=NC(=C=N)C(C)O: Ea = 71 ± 1 kcal/mol, ΔE 55 ± 1 kcal/mol
→ C=NC(C#N)CC.CC=O: Ea = 91 ± 1 kcal/mol, ΔE 17 ± 1 kcal/mol